[3,3] sigmatropic shift: 6 computed examples (gas phase, electronic energies; closed-shell steps only)

(barrier, reaction energy; kJ/mol)
C=NCCC(=S)/C(O)=N/C | C=NCSC(=C)/C(O)=N/C | 97 ± 3 | 18 ± 3
CC=C=CC(C)SC(C)=N | C/C=C/C(=C\C)NC(C)=S | 124 ± 3 | -85 ± 3
C=C(CCO)[C@H](Br)[C@@H](C)C=N | C/C=C\NC/C(=C/Br)CCO | 205 ± 3 | 32 ± 3
C/C=C(/C)OON=C=O | CC(=O)C(C)C(=O)N=O | 6 ± 3 | -243 ± 9
C=CC(F)C(=O)C(=O)F | O=C=C(F)OC/C=C\F | 254 ± 3 | 200 ± 3
C=CCC(C=C)N=O | C=C/C=N/OCC=C | 163 ± 2 | -42 ± 2